Easiest reactions found, calculated (gas phase, no zero-point energy; products apart; closed-shell steps only; from a machine-learned potential)

Start: COP(=O)(CC1CCC1)OC

| product | barrier (kcal/mol) | reaction energy (kcal/mol) | kind |
|---|---|---|---|
| COP1(O)(CC2CCC2)CO1 | 67.7 ± 0.8 | +50.1 ± 0.8 |  |
| COP(O)(=CC1CCC1)OC | 68.2 ± 0.8 | +45.4 ± 0.8 | [1,3] hydrogen shift |
| C=C(CC)CP(=O)(OC)OC | 79.4 ± 2.1 | -4.3 ± 0.8 |  |
| C=CCCCP(=O)(OC)OC | 79.9 ± 0.8 | -3.5 ± 0.8 |  |
| C=CC(C)CP(=O)(OC)OC | 83.0 ± 2.1 | -3.6 ± 0.8 |  |
| C1=CCC1.C=P(O)(OC)OC | 87.7 ± 0.8 | +69.9 ± 0.8 |  |
| CCC/C=C\P(=O)(OC)OC | 89.1 ± 0.8 | -3.8 ± 0.8 |  |


Start: F[C@@H]1O[C@@H]2C=C2[C@H]1F

| product | barrier (kcal/mol) | reaction energy (kcal/mol) | kind |
|---|---|---|---|
| FC=C1C=C1.O=CF | 26.9 ± 0.6 | +10.1 ± 0.6 | retro-[4+2] cycloaddition |
| F.FC1=COC2C=C12 | 67.0 ± 0.6 | +25.9 ± 0.6 | loss of hydrogen fluoride |
| F.FC1=CC2=CC2O1 | 75.1 ± 0.6 | +17.2 ± 0.6 | loss of hydrogen fluoride |


Start: CCCP(=O)(OC)OC

| product | barrier (kcal/mol) | reaction energy (kcal/mol) | kind |
|---|---|---|---|
| CCC=P(O)(OC)OC | 67.1 ± 0.6 | +44.8 ± 0.6 | [1,3] hydrogen shift |
| COP1(O)(OC)CC1C | 79.2 ± 0.6 | +62.3 ± 0.6 |  |
| C=O.CCC[PH](=O)OC | 96.8 ± 0.6 | +46.0 ± 0.6 | loss of formaldehyde |
| C=P(OC)(OC)OCC | 100.8 ± 0.6 | +51.1 ± 0.6 | [1,3] shift of a group |
| CO[PH]1(OC)CCCO1 | 120.2 ± 0.8 | +50.0 ± 0.6 |  |


Start: CC1(N)C(=O)C12CC2

| product | barrier (kcal/mol) | reaction energy (kcal/mol) | kind |
|---|---|---|---|
| CC(=[NH2+])C([O-])=C1CC1 | 10.2 ± 0.6 | -2.5 ± 0.6 | ring opening |
| CC(C(N)=O)=C1CC1 | 61.6 ± 0.6 | -39.2 ± 0.6 |  |


Start: C/C(N)=C(\C)C1=NC1

| product | barrier (kcal/mol) | reaction energy (kcal/mol) | kind |
|---|---|---|---|
| CC(=N)/C(C)=C1/CN1 | 23.6 ± 0.6 | +7.2 ± 0.6 | [1,5] hydrogen shift |
| C/C(N)=C(\C)C1=CN1 | 60.7 ± 0.6 | +34.7 ± 0.6 | [1,3] hydrogen shift |
| C=C([NH3+])/C(C)=C1/C[N-]1 | 74.3 ± 0.6 | +41.4 ± 0.6 | [1,3] hydrogen shift |
| C/C(=C1C=N\1)C(C)N | 108.5 ± 0.6 | +27.5 ± 0.6 | [1,5] hydrogen shift |


Start: C#C/C(=C\N)C(C)(C#C)N=N

| product | barrier (kcal/mol) | reaction energy (kcal/mol) | kind |
|---|---|---|---|
| C#C/C(=C\N)C(C)=C=C.N#N | 7.3 ± 0.8 | -59.9 ± 0.8 | loss of nitrogen |
| C#C/C(C)=C(\C#C)CN.N#N | 13.6 ± 0.8 | -49.9 ± 0.8 | loss of nitrogen |
| C#C[C@@H]1[C@H](N)[C@]1(C)C#C.N#N | 34.0 ± 0.8 | -41.3 ± 0.8 | loss of nitrogen |
| C#C/C(C)=N\NC=C=C=CN | 43.2 ± 0.8 | +2.2 ± 0.8 | [3,3] sigmatropic shift |
| C#CC(C)(N=N)C(=C=C)C=N | 46.0 ± 0.8 | +2.3 ± 0.8 | [1,5] hydrogen shift |